Computed reactions and their energies (electronic energies, gas phase; products apart; closed-shell steps only; machine-learned potential)

Start: CCN=C=C=C1CCNC1
- CCN=C=[C-]C1=CC[NH2+]C1: reaction energy 177 ± 3 kJ/mol  (hydrogen shift)
- CCNC#CC1=CCNC1: reaction energy -4 ± 3 kJ/mol  ([1,5] hydrogen shift)

Start: O=C1C=C(CF)NNC1F
- F.O=c1cn[nH]c(CF)c1: reaction energy -39 ± 3 kJ/mol  (loss of hydrogen fluoride)
- N=C(C=C=O)CF.N=CF: reaction energy 44 ± 3 kJ/mol  (retro-[4+2] cycloaddition)
- [O-]C1=CN[NH+]=C(CF)C1F: reaction energy 154 ± 3 kJ/mol
- OC1=CC(CF)=NNC1F: reaction energy -21 ± 3 kJ/mol  ([1,5] hydrogen shift)
- N=N/C(=C\C(O)=C/F)CF: reaction energy 133 ± 3 kJ/mol
- O[C@]12C=C(CF)NN1[C@H]2F: reaction energy 118 ± 3 kJ/mol
- [O-]C1=C(F)N[NH+]=C(CF)C1: reaction energy 187 ± 3 kJ/mol  (hydrogen shift)
- OC1=C/C(=C\F)NNC1F: reaction energy 60 ± 3 kJ/mol  ([1,5] hydrogen shift)

Start: CC1C(=O)P1CCOC=O
- C=C/C(O)=P/CCOC=O: reaction energy -17 ± 3 kJ/mol
- CCC(=O)/P=C/COC=O: reaction energy -38 ± 3 kJ/mol
- C/C=C(O)\P=C/COC=O: reaction energy 5 ± 3 kJ/mol
- C=C/C(O)=P\CCOC=O: reaction energy -22 ± 3 kJ/mol
- C/C(C=O)=P\CCOC=O: reaction energy -54 ± 3 kJ/mol
- CC(=O)/C=P/CCOC=O: reaction energy -59 ± 3 kJ/mol

Start: COC(=O)CC(=O)Oc1ccccc1
- COC(=O)/C=C(\O)Oc1ccccc1: reaction energy 60 ± 2 kJ/mol  ([1,3] hydrogen shift)
- COC(=O)C=C=O.Oc1ccccc1: reaction energy 118 ± 2 kJ/mol
- COC(=O)CC(=O)O.c1ccccc#1: reaction energy 311 ± 3 kJ/mol

Start: C=CC(S/C=C/O)c1ccncc1
- OC(C=S)C/C=C\c1ccncc1: reaction energy -17 ± 4 kJ/mol  ([3,3] sigmatropic shift)

Start: C#CCC(C=C)S/C=C\Br
- C#CC/C=C/CC(Br)C=S: reaction energy -14 ± 3 kJ/mol  ([3,3] sigmatropic shift)
- C=C=CC/C=C/S/C=C\Br: reaction energy -6 ± 3 kJ/mol  ([3,3] sigmatropic shift)
- C#CC/C=C/C.S=C=CBr: reaction energy 107 ± 3 kJ/mol
- C#C/C=C/C=C.S=CCBr: reaction energy 67 ± 3 kJ/mol
- C=C=C.C=C=CS/C=C\Br: reaction energy 149 ± 3 kJ/mol

Start: N#CC1=C[C@H]2C[C@@]12Cl
- N#CC1=C(Cl)CC=C1: reaction energy -202 ± 2 kJ/mol  (ring opening)
- N#CC1C=CC=C1Cl: reaction energy -180 ± 2 kJ/mol
- ClC12C=CC1=C=NC2: reaction energy 257 ± 9 kJ/mol  ([1,5] shift of a group)

Start: C#CCC(C=C)S/C=C\CCl
- C#CC/C=C/CC(C=S)CCl: reaction energy -12 ± 3 kJ/mol  ([3,3] sigmatropic shift)

Start: C=C1CC(C)CCN1C
- C=CCCN(C)C(=C)C: reaction energy 100 ± 3 kJ/mol
- C=CC(C)C/C(C)=N/C: reaction energy 65 ± 3 kJ/mol
- C=NC(=C)CC(C)CC: reaction energy 64 ± 3 kJ/mol
- C#CCC(C)CCNC: reaction energy 154 ± 3 kJ/mol

Start: CC1=NC(=C=N)C1
- C=C(C)N=C=C=N: reaction energy 45 ± 2 kJ/mol  (ring opening)
- CC1C=C(C#[NH+])[N-]1: reaction energy 233 ± 9 kJ/mol  ([1,2] hydrogen shift)
- CC1=NC(C=N)=C1: reaction energy 70 ± 2 kJ/mol  ([1,3] hydrogen shift)

Start: C=CSC(C=C)CCl
- S=CCC/C=C/CCl: reaction energy -17 ± 2 kJ/mol  ([3,3] sigmatropic shift)
- C=C/C=C/Cl.CC=S: reaction energy 67 ± 2 kJ/mol
- C=C[C-](CCl)/[S+]=C\C: reaction energy 100 ± 2 kJ/mol  ([1,4] hydrogen shift)
- C=C/C=C\Cl.CC=S: reaction energy 66 ± 2 kJ/mol
- C=C=CCCl.CC=S: reaction energy 127 ± 2 kJ/mol
- C=CSC(=C)C=C.Cl: reaction energy 55 ± 2 kJ/mol  (loss of hydrogen chloride)

Start: N/C(O)=C\C(=O)[SiH3]
- N=C(O)/C=C(\O)[SiH3]: reaction energy 4 ± 2 kJ/mol  ([1,5] hydrogen shift)
- NC(O)/C=C1/O[SiH2]1: reaction energy 89 ± 2 kJ/mol
- N=C=CC(=O)[SiH3].O: reaction energy 145 ± 2 kJ/mol  (loss of water)